Easiest reactions found, calculated (gas phase, no zero-point energy; products apart; closed-shell steps only; from a machine-learned potential)

{
 "reactant": "OC/C=N/CC(F)F",
 "reactions_kj_mol": [
  {
   "product": "FC(F)CNC1CO1",
   "reaction_energy": 63,
   "barrier": 213,
   "error": 2
  },
  {
   "product": "O/C=C/NCC(F)F",
   "reaction_energy": 29,
   "barrier": 293,
   "error": 2,
   "type": "[1,3] hydrogen shift"
  },
  {
   "product": "F.OC/C=N/C=C/F",
   "reaction_energy": 81,
   "barrier": 299,
   "error": 2,
   "type": "loss of hydrogen fluoride"
  },
  {
   "product": "C=C=NCC(F)F.O",
   "reaction_energy": 83,
   "barrier": 348,
   "error": 2,
   "type": "loss of water"
  },
  {
   "product": "OC/C=N/C(F)CF",
   "reaction_energy": 16,
   "barrier": 422,
   "error": 3
  },
  {
   "product": "C=NCC(F)F.C=O",
   "reaction_energy": 104,
   "barrier": 444,
   "error": 2,
   "type": "loss of formaldehyde"
  }
 ]
}

{
 "reactant": "CSC/N=C/Oc1ccccc1",
 "reactions_kj_mol": [
  {
   "product": "C=NCOc1ccccc1.C=S",
   "reaction_energy": 141,
   "barrier": 218,
   "error": 4
  }
 ]
}

{
 "reactant": "C=C(C)/C=N/CNC(C)=O",
 "reactions_kj_mol": [
  {
   "product": "C=C(C)/C=N/C/N=C(\\C)O",
   "reaction_energy": 58,
   "barrier": 197,
   "error": 3,
   "type": "[1,3] hydrogen shift"
  },
  {
   "product": "CC(=O)N/C=N/C=C(C)C",
   "reaction_energy": -36,
   "barrier": 355,
   "error": 3,
   "type": "[1,5] hydrogen shift"
  },
  {
   "product": "C.C=C(C)/C=N/CN=C=O",
   "reaction_energy": 87,
   "barrier": 390,
   "error": 3,
   "type": "loss of methane"
  }
 ]
}

{
 "reactant": "NC/N=C\\F",
 "reactions_kj_mol": [
  {
   "product": "C#N.C=N.F",
   "reaction_energy": 98,
   "barrier": 167,
   "error": 1
  },
  {
   "product": "F.[C-]#[N+]CN",
   "reaction_energy": 66,
   "barrier": 224,
   "error": 2,
   "type": "loss of hydrogen fluoride"
  }
 ]
}

{
 "reactant": "CC#CC/N=C/CO",
 "reactions_kj_mol": [
  {
   "product": "CC#CCNC1CO1",
   "reaction_energy": 65,
   "barrier": 201,
   "error": 2
  },
  {
   "product": "C/C=C1\\CN1/C=C\\O",
   "reaction_energy": 37,
   "barrier": 225,
   "error": 2
  },
  {
   "product": "CC1=CC=NC1CO",
   "reaction_energy": -161,
   "barrier": 288,
   "error": 2
  },
  {
   "product": "C#CC.C=N/C=C\\O",
   "reaction_energy": 79,
   "barrier": 315,
   "error": 2
  },
  {
   "product": "C=C/N=C\\C#CC.O",
   "reaction_energy": 35,
   "barrier": 373,
   "error": 2,
   "type": "loss of water"
  }
 ]
}

{
 "reactant": "O/C=N\\CCl",
 "reactions_kj_mol": [
  {
   "product": "C=NC=O.Cl",
   "reaction_energy": 63,
   "barrier": 81,
   "error": 2,
   "type": "loss of hydrogen chloride"
  },
  {
   "product": "O=C/N=C/Cl.[H][H]",
   "reaction_energy": 133,
   "barrier": 258,
   "error": 2,
   "type": "loss of hydrogen"
  },
  {
   "product": "O=C/N=C\\Cl.[H][H]",
   "reaction_energy": 123,
   "barrier": 260,
   "error": 2,
   "type": "loss of hydrogen"
  },
  {
   "product": "O.[C-]#[N+]CCl",
   "reaction_energy": 109,
   "barrier": 317,
   "error": 2,
   "type": "loss of water"
  }
 ]
}

{
 "reactant": "O/C=N/CCCl",
 "reactions_kj_mol": [
  {
   "product": "O=CNCCCl",
   "reaction_energy": -51,
   "barrier": 150,
   "error": 2,
   "type": "[1,3] hydrogen shift"
  },
  {
   "product": "C=C/N=C/O.Cl",
   "reaction_energy": 66,
   "barrier": 259,
   "error": 2,
   "type": "loss of hydrogen chloride"
  }
 ]
}

{
 "reactant": "C=NCC(F)F",
 "reactions_kj_mol": [
  {
   "product": "C=N/C=C/F.F",
   "reaction_energy": 81,
   "barrier": 286,
   "error": 2,
   "type": "loss of hydrogen fluoride"
  },
  {
   "product": "C=[NH+][CH-]C(F)F",
   "reaction_energy": 122,
   "barrier": 300,
   "error": 2,
   "type": "[1,2] hydrogen shift"
  },
  {
   "product": "FCN1CC1F",
   "reaction_energy": 69,
   "barrier": 341,
   "error": 2
  },
  {
   "product": "F.FC1C=NC1",
   "reaction_energy": 105,
   "barrier": 406,
   "error": 2,
   "type": "loss of hydrogen fluoride"
  },
  {
   "product": "C=NC(F)CF",
   "reaction_energy": 16,
   "barrier": 410,
   "error": 2
  }
 ]
}